Computed barriers and reaction energies (gas phase, electronic energies; products apart)

CC/C(N)=C(/C)[CH:1]([OH:2])[PH2:3]>>CC/C(N)=C(/C)[CH:1]=[O:2].[PH3:3]
broken C1–P3, O2–H4; formed P3–H4
ΔE = 4 ± 1 kcal/mol, barrier 45 ± 1 kcal/mol

CC/C(N)=C(/C)[CH:1]([OH:2])[PH2:3]>>CC/C(N)=C(/C)[CH:1]=[PH:3].[OH2:2]
broken C1–O2, P3–H4; formed O2–H4
ΔE = 3 ± 1 kcal/mol, barrier 49 ± 1 kcal/mol

CC/[C:1](N)=[C:2](/C)C(O)[PH2:3]>>CC[C@H:1](N)[C@:2]1(C)[C@H](O)[PH:3]1
broken P3–H4; formed C1–H4, C2–P3
ΔE = 1 ± 1 kcal/mol, barrier 63 ± 2 kcal/mol